Easiest reactions found, calculated (gas phase, electronic energies; reactants and products apart; closed-shell steps only; machine-learned potential)

Start: C[C@H]1ON2S[C@@H]1O[C@H]2Cl

| product | barrier (kJ/mol) | reaction energy (kJ/mol) |
|---|---|---|
| C[C@H]1ON=C(Cl)O[C@H]1S | 203 ± 9 | -45 ± 3 |
| CC(=O)[C@H]1O[C@@H](Cl)NS1 | 231 ± 9 | -171 ± 3 |
| C[C@H]1O[C@@]2(Cl)NS[C@@H]1O2 | 306 ± 3 | -151 ± 3 |

* * *

Start: COC(=S)[C@H]1C[C@H]1F

| product | barrier (kJ/mol) | reaction energy (kJ/mol) |
|---|---|---|
| COC(F)CC=C=S | 236 ± 9 | -1 ± 2 |
| COC(=S)/C=C\CF | 244 ± 3 | -37 ± 2 |
| CO/C(S)=C1\CC1F | 287 ± 2 | 108 ± 2 |
| C=C(CF)C(=S)OC | 320 ± 2 | -43 ± 2 |
| COC(=S)/C(C)=C\F | 323 ± 9 | -39 ± 2 |
| CO.FC1CC1=C=S | 347 ± 2 | 180 ± 2 |
| C=O.F[C@@H]1C[C@@H]1C=S | 361 ± 2 | 111 ± 2 |
| COC(=S)C1C=C1.F | 371 ± 2 | 139 ± 2 |

* * *

Start: CS[Si](C)(O)P.NCN=C=CF

| product | barrier (kJ/mol) | reaction energy (kJ/mol) |
|---|---|---|
| CS[Si](C)(P)O/C(=C/F)NCN | 186 ± 4 | -111 ± 4 |
| CS[Si@](O)(P)[C@H](F)/C(C)=N/CN | 226 ± 4 | -157 ± 4 |

* * *

Start: CC(C)C(=C=O)CCl

| product | barrier (kJ/mol) | reaction energy (kJ/mol) |
|---|---|---|
| C=C(C(=O)Cl)C(C)C | 146 ± 2 | -50 ± 2 |
| C[C@H]1C[C@]1(C=O)CCl | 255 ± 2 | 17 ± 2 |
| CC(C)=C(C=O)CCl | 279 ± 2 | -16 ± 2 |
| C=CC.OC#CCCl | 298 ± 2 | 242 ± 2 |
| C/C=C(\CCl)C(C)=O | 325 ± 3 | -35 ± 2 |
| CC1CC(O)=C1CCl | 353 ± 3 | 38 ± 2 |
| C=CC.O=C=CCCl | 370 ± 2 | 109 ± 2 |

* * *

Start: CO[C@]1(F)CC[C@]2(C)N[C@@H]21

| product | barrier (kJ/mol) | reaction energy (kJ/mol) |
|---|---|---|
| COC1(F)CCC(C)=NC1 | 279 ± 3 | -59 ± 3 |

* * *

Start: C=C1O[C@H]2CC(=O)[C@H]2O1

| product | barrier (kJ/mol) | reaction energy (kJ/mol) |
|---|---|---|
| CC(=O)OC1C=CC1=O | 189 ± 2 | -69 ± 2 |
| C=COC(=C)OC=C=O | 196 ± 2 | 133 ± 2 |
| C=C(O)OC1C=CC1=O | 260 ± 2 | 37 ± 2 |
| O=C1CC2=[O+][CH-]C(C1)O2 | 278 ± 9 | 161 ± 8 |
| C=CC1OC(=O)CC1=O | 311 ± 2 | -145 ± 2 |